Calculated reactions, lowest barriers found (gas phase, electronic energies; reactants and products apart; ±2 kJ/mol)

C=CCOCNC
  C=CC.CNC=O   activation energy 190 kJ/mol   energy change -68 kJ/mol
  CC1COCN1C   activation energy 216 kJ/mol   energy change -68 kJ/mol
  C=CCO.C=NC   activation energy 220 kJ/mol   energy change 56 kJ/mol
  CN1CCCOC1   activation energy 237 kJ/mol   energy change -77 kJ/mol

C1=C(C2CC2)C1.C=CCCBr
  BrCCCCC1CC1=C1CC1   activation energy 141 kJ/mol   energy change -114 kJ/mol